Loss of bromide, calculated (gas phase, no zero-point energy; relative to separate molecules; products in contact; closed-shell steps only; machine-learned potential, ±0.6 kcal/mol)

reaction energy, barrier in kcal/mol
C=NCONC.CCC(C)(O)Br | C=[NH+]CONC.CCC(C)=O.[Br-] | -7 | 0
N[C@@]12CC[C@]1(Br)C2 | C=C1CCC1=[NH2+].[Br-] | -5 | 27
CCBr.[CH2-][S+](C)C | C=C.C[S+](C)C.[Br-] | -22 | 32
C=NCONC.CCC(C)(O)Br | C/C=C(\C)O.C=[NH+]CONC.[Br-] | +3 | 68
CS(=O)CCBr | C[S+]1CCO1.[Br-] | +40 | 73